Calculated reactions (electronic energies, gas phase; relative to separate molecules)

Start: CPC(N)C/C=C/Cl
* C/P=C/C/C=C/Cl.N, activation energy 210 ± 2 kJ/mol  (loss of ammonia)
* C=CCCl.CPC=N, activation energy 211 ± 2 kJ/mol
* CP[C@@H]1C[C@H](CCl)N1, activation energy 299 ± 9 kJ/mol
* C#CCC(N)PC.Cl, activation energy 314 ± 2 kJ/mol  (loss of hydrogen chloride)

* * *

Start: BC.COCCC#N
* CBN=CCCOC, activation energy 21 ± 2 kJ/mol  (addition)
* CBC(C#N)COC.[H][H], activation energy 106 ± 2 kJ/mol
* BC(C#N)COC.C, activation energy 139 ± 2 kJ/mol
* BCC(=N)CCOC, activation energy 342 ± 3 kJ/mol  (addition)